Computed barriers and reaction energies (gas phase, no zero-point energy; reactants and products apart; closed-shell steps only; ±3 kJ/mol)

reactant: C[SiH2][N:1]1[CH2:2]C(C)=N[CH2:3][CH:4]1C
product: CC(N=[CH2:3])=[CH2:2].C[SiH2]/[N:1]=[CH:4]/C
bonds: broken N1-C2, C3-C4
barrier: 253 kJ/mol
reaction energy: 155 kJ/mol

reactant: C[SiH2][N:1]1CC(C)=N[CH2:2][CH:3]1C
product: C[SiH2][NH:1]C/C(C)=N\[CH:2]=[CH:3]\C
bonds: broken N1-C3, C2-H4; formed N1-H4
barrier: 299 kJ/mol
reaction energy: 57 kJ/mol

reactant: C[SiH2]N1C(C)C[N:2]=C(C)[CH2:1]1
product: C[SiH2]N1C(C)C[NH:2]C(C)=[CH:1]1
bonds: broken C1-H3; formed N2-H3
barrier: 302 kJ/mol
reaction energy: -4 kJ/mol

reactant: CC1C[N:4]=[C:3](C)CN1[SiH2:2][CH3:1]
product: CC1C[N:4]2[SiH2:2]N1C[C:3]2(C)[CH3:1]
bonds: broken C1-Si2; formed C1-C3, Si2-N4
barrier: 380 kJ/mol
reaction energy: 41 kJ/mol

reactant: CC1=NC[CH:3](C)[N:2]([SiH2:1]C)C1
product: C/C(C/[N:2]=[SiH:1]/C)=N/C[CH2:3]C
bonds: broken Si1-H4, N2-C3; formed C3-H4
barrier: 436 kJ/mol
reaction energy: 146 kJ/mol

reactant: NC#CC[C:1]1([NH2:2])CC=C[O:3]1
product: NC#CC[C:1](C/C=C\[OH:3])=[NH:2]
bonds: broken C1-O3, N2-H4; formed O3-H4
barrier: 208 kJ/mol
reaction energy: 19 kJ/mol

reactant: NC#CC[C:1]1(N)[CH2:2]C=C[O:3]1
product: NC#CC[CH:1](N)/[CH:2]=C\C=[O:3]
bonds: broken C1-O3, C2-H4; formed C1-H4
barrier: 245 kJ/mol
reaction energy: 36 kJ/mol

reactant: CCN(C)[CH2:1][CH2:2][Cl:3]
product: CCN(C)[CH:1]=[CH2:2].[ClH:3]
bonds: broken C1-H4, C2-Cl3; formed Cl3-H4
barrier: 252 kJ/mol
reaction energy: 50 kJ/mol

reactant: CC[N:1](C)C[CH2:2]Cl
product: CC[NH+:1](C)C[CH-:2]Cl
bonds: broken C2-H3; formed N1-H3
barrier: 259 kJ/mol
reaction energy: 237 kJ/mol

reactant: CN(C[CH3:1])C[CH2:2][Cl:3]
product: CN1C[CH2:1][CH2:2]C1.[ClH:3]
bonds: broken C1-H4, C2-Cl3; formed C1-C2, Cl3-H4
barrier: 315 kJ/mol
reaction energy: 2 kJ/mol

reactant: CC#CS/C(C)=[N:1]\[CH2:2][OH:3]
product: CC#CSC(C)=[NH:1].[CH2:2]=[O:3]
bonds: broken N1-C2, O3-H4; formed N1-H4
barrier: 196 kJ/mol
reaction energy: 61 kJ/mol

reactant: C[C:1]#C[S:2]/[C:3](=N\CO)[CH3:4]
product: C[CH:1]=C=[S:2].OCN=[C:3]=[CH2:4]
bonds: broken S2-C3, C4-H5; formed C1-H5
barrier: 219 kJ/mol
reaction energy: 105 kJ/mol

reactant: C[C:1]#CS/C(=N\CO)[CH3:2]
product: C[CH:1]1[C]S/C(=N\CO)[CH2:2]1
bonds: broken C2-H3; formed C1-C2, C1-H3
barrier: 268 kJ/mol
reaction energy: 61 kJ/mol

reactant: C/C(=N/C[OH:2])SC#[C:1]C
product: CC1=NC[O:2][CH:1](C)[C]S1
bonds: broken O2-H3; formed C1-O2, C1-H3
barrier: 280 kJ/mol
reaction energy: 100 kJ/mol

reactant: CC#CS/C([CH3:1])=[N:2]\CO
product: CC#CSC(=[CH2:1])[NH:2]CO
bonds: broken C1-H3; formed N2-H3
barrier: 288 kJ/mol
reaction energy: 29 kJ/mol

reactant: CC1OS[C:2]1=[CH2:1].NC1O[CH2:4]C1=[CH2:3]
product: C[C@H]1OS[C@:2]1([CH3:1])[CH2:3]C1=[CH:4]O[C@@H]1N
bonds: broken C4-H5; formed C1-H5, C2-C3
barrier: 173 kJ/mol
reaction energy: -110 kJ/mol

reactant: CC(=N)[C@H]1[C@@](C)(Cl)CC(=[NH:2])[NH:1]1
product: CC(=N)[C@H]1[C@@](C)(Cl)CC([NH2:2])=[N:1]1
bonds: broken N1-H3; formed N2-H3
barrier: 209 kJ/mol
reaction energy: -13 kJ/mol

reactant: CC(=[NH:1])[C@@H:2]1NC(=N)C[C@]1(C)Cl
product: C/C([NH2:1])=[C:2]1\NC(=N)CC1(C)Cl
bonds: broken C2-H3; formed N1-H3
barrier: 264 kJ/mol
reaction energy: 6 kJ/mol

reactant: C[C@]1(Cl)CC(=N)N[C@H:3]1[C:1](C)=[NH:2]
product: CC1(Cl)CC(=N)N[CH2:3]1.C[C:1]#[N:2]
bonds: broken C1-C3, N2-H4; formed C3-H4
barrier: 429 kJ/mol
reaction energy: 30 kJ/mol